Isomers, calculated energies in eV (gas phase, electronic energies; best shapes found; machine-learned potential, ±0.02 eV)

CC(=O)[Si]1(C)CCN1 < C=C(O)[Si]1(C)CCN1 < CC(=O)[SiH](C)CC=N < CC(=O)[Si]1(C)[CH-]C[NH2+]1
0.00, 0.18, 0.59, 2.03

CN(CC(F)(F)F)C1CS1 < CN(/C=C/S)CC(F)(F)F < CN(CC=S)CC(F)(F)F < CN(/C=C/S)C(F)(F)CF < CN(/[C-]=C/[SH2+])CC(F)(F)F
0.00, 0.07, 0.27, 0.49, 3.30

CC1SSC1=S < CC(=S)C(=S)S < CC1SC12SS2 < CC1SC1=S=S < CC1[C]SSS1
0.00, 0.32, 0.70, 0.91, 1.09

CN/C(C)=C(\C)C(C)=C(C)C < C=C(NC)/C(C)=C(/C)C(C)C < CNC1(C)C(C)=C(C)C1(C)C
0.00, 0.05, 0.22

FC1=CCC=C1F < C=C1C=C(F)C1F < FC1=C(F)[C@H]2C[C@@H]12 < FC1=C[C@H]2C[C@@]12F
0.00, 1.08, 1.90, 2.04

CC(C)C1CN(C)CN1 < CC(C)/C=C/N(C)CN < CC(C)/[C-]=C/[NH+](C)CN
0.00, 0.29, 3.11